Loss of hydrogen fluoride, calculated (gas phase, electronic energies; products apart; closed-shell steps only)

(barrier, reaction energy; kJ/mol)
COC(=C=N)/C=C(\F)S | COC(=C=N)C=C=S.F | 215 ± 3 | +50 ± 3
O=N/C(=N\O)C(F)(CO)N[SiH3] | F.O=NC(=N\O)/C(CO)=N\[SiH3] | 192 ± 9 | +61 ± 9
O[C@H]1[C@H]2CN=C2SNP1F | F.O[C@@H]1P=NSC2=NC[C@@H]21 | 265 ± 3 | +155 ± 3
C/C=C/C(F)=C1/OCC1F | C=CC=C=C1OCC1F.F | 381 ± 3 | +113 ± 3
CC1(F)C=NCC=C1Cl | Cc1cnccc1Cl.F | 202 ± 3 | -87 ± 3
C=C[C@H](O)[C@](C)(F)C(C)C | C=C/C(O)=C(\C)C(C)C.F | 261 ± 3 | +44 ± 3